Partners for C=C=CBr: lowest computed barriers found (gas phase, electronic energies; reactants and products apart; machine-learned potential)

| partner | products | barrier (kcal/mol) | reaction energy (kcal/mol) |
|---|---|---|---|
| formonitrile oxide | Br/C=C1\CC=NO1 | 12.7 ± 0.5 | -61.4 ± 0.5 |
| hydroxyborane | C/C(BO)=C/Br | 15.8 ± 0.4 | -50.6 ± 0.4 |
| phosphaethene | C#CC(Br)PC | 16.9 ± 0.4 | -29.2 ± 0.4 |
| performic acid | C=C1OC1Br.O=CO | 18.6 ± 0.6 | -54.5 ± 0.6 |
| 1,3-butadiene | Br/C=C1/CC=CCC1 | 21.2 ± 0.6 | -58.7 ± 0.6 |
| 2-methoxybutadiene | COC1=CC/C(=C\Br)CC1 | 24.3 ± 0.7 | -59.3 ± 0.7 |
| aniline | C=C1[C@H]2C=C[C@](N)(C=C2)[C@@H]1Br | 30.5 ± 0.9 | -11.9 ± 0.8 |
| phenol | OC1=C[C@@H]2C=C[C@H]1C/C2=C\Br | 30.8 ± 0.8 | -15.0 ± 0.8 |
| phosphine | PC/C=C\Br | 33.7 ± 2.0 | -38.7 ± 0.3 |
| hydrogen cyanide | C#CC(Br)C=N | 34.6 ± 0.4 | -7.6 ± 0.4 |
| boron trifluoride | C=C(F)C(Br)B(F)F | 36.1 ± 0.6 | 5.1 ± 0.6 |
| hydrogen fluoride | C/C(F)=C\Br | 48.3 ± 0.4 | -27.9 ± 0.3 |
| hydrogen sulfide | C/C(S)=C\Br | 48.5 ± 0.4 | -36.6 ± 0.3 |